Loss of ammonia, calculated barrier and reaction energy (gas phase, electronic energies; products apart; closed-shell steps only; ±2 kJ/mol)

(barrier, reaction energy; kJ/mol)
C=NNCNC(N)S | C=NNCNC=S.N | 127 | -1
CC(C)N(P)SN | CC(C)[N+](=P)[S-].N | 184 | 54
N/C(C=O)=C\N(P)/N=C(\N)O | N.N/C(C=O)=C\N(P)N=C=O | 201 | 96
C=CCC(N)(N)OC | C=CCC(=N)OC.N | 232 | 17
C/C(CCN)=C1/BCC1 | C=C/C(C)=C1\BCC1.N | 257 | 42
NCC1N=CCN1 | C=C1N=CCN1.N | 297 | 44
C[SiH2]CCC(C)(C)N | C[SiH2]CC=C(C)C.N | 309 | 58
CCC(CN)OPC | C=C(CC)OPC.N | 313 | 49
CCC(C)(N)C(C)(C)C=O | C=C(CC)C(C)(C)C=O.N | 316 | 60
CC(N)C(C)(C)NBr | C=CC(C)(C)NBr.N | 333 | 79